Loss of formic acid, calculated barrier and reaction energy (electronic energies, gas phase; products apart; closed-shell steps only; from a machine-learned potential, ±0.4 kcal/mol)

(barrier, reaction energy; kcal/mol)
- CCC(C)(CO)OC=O → C=C(CC)CO.O=CO: 46.5, 19.0
- CCC(C)(CO)OC=O → CC/C(C)=C\O.O=CO: 51.1, 14.8
- CCC(C)(CO)OC=O → C/C=C(/C)CO.O=CO: 51.4, 18.3
- CCC(C)(CO)OC=O → C/C=C(\C)CO.O=CO: 62.6, 17.4
- C=C(OC=O)C(=O)Cl → C#CC(=O)Cl.O=CO: 88.9, 31.1